Isomers, calculated energies in kcal/mol (electronic energies, gas phase; best shapes found; machine-learned potential, ±0.6 kcal/mol)

C/N=C(/C)S < C=NC(C)S < C=NCCS < C=[NH+]C(C)[S-]
0, 8, 10, 32

CCC1=C(C(N)=O)C=CC1 < CCC1=C(C(=N)O)C=CC1 < OC1=C2C=CCC2CCN1 < C/C=C1/CC=C/C1=C(/N)O < CC[C@H]1CC=C[C@@]12NC2=O
0, 11, 14, 25, 38

C/C(O)=C\[N+]#N < CC(=O)C[N+]#N < C=C(O)C[N+]#N
0, 5, 11

O=C1CCCCC1F < C=CCC(F)C(C)=O < C=C1OCCCC1F < C=CC(F)CCC=O < C=CCC(F)C(=C)O < C#CC(F)CCCO < CC1=[O+][CH-]CCC1F
0, 18, 20, 23, 30, 50, 62

CC(C#N)CC(C)(C)N < C/C(C=N)=C\C(C)(C)N < C[C@H]1C(=N)[C@H]1C(C)(C)N
0, 18, 40

C=N/C(=C\C)B(C)O ≈ C=C/C(=N\C)B(C)O < C=NC1(B(C)O)CC1 < CB(O)C1=CCN1C
0, 0, 7, 17

C=C1CCC(C)(Cl)C1 < C=C1C[C@H](C)[C@H](Cl)C1 < C[C@@]12CC[C@@](Cl)(C1)C2 < C[C@]12C[C@H]1[C@@](C)(Cl)C2
0, 2, 9, 25

CCONC(=O)CCO < CCO/N=C(/O)CCO < CCONC1(O)CCO1 ≈ CCON/C(O)=C\CO
0, 6, 23, 23

CC(C)=C1COCCC1C < C=C(C)/C(CO)=C(\C)CC < CC(C)=C(CO)C1(C)CC1 < CC(C)C1(C2(C)CC2)CO1
0, 9, 16, 23

CCOC1C=COP1 < CCOC(=P)CC=O ≈ CCO/C(P)=C/C=O < CCOC(=P)/C=C\O < CCOC(P)=C=CO
0, 11, 11, 14, 37